Calculated reaction path (gas phase, electronic energies; ±0.6 kcal/mol)

COCC1C=C(N)C1 → C=C(N)/C=C\COC (ring opening)

Start (Å)
C 0.24 0.91 -0.57
C -0.83 1.60 -0.15
C -1.71 0.39 0.04
C -0.47 -0.43 -0.46
N -1.12 2.92 0.15
C 0.01 -1.45 0.57
O 1.07 -2.27 0.13
C 2.30 -1.58 0.02
H 1.24 1.19 -0.87
H -2.58 0.33 -0.61
H -2.00 0.19 1.07
H -0.65 -0.94 -1.41
H -0.49 3.59 -0.26
H -2.08 3.18 0.00
H 0.29 -0.93 1.49
H -0.81 -2.14 0.79
H 2.52 -1.04 0.94
H 3.06 -2.33 -0.15
H 2.30 -0.87 -0.81

Saddle point (Å), 34.8 kcal/mol above the start
C -0.06 0.71 -1.08
C -0.88 1.38 -0.22
C -1.95 0.48 0.09
C -0.37 -0.67 -0.87
N -0.72 2.61 0.40
C -0.05 -1.41 0.40
O 1.18 -2.12 0.26
C 2.31 -1.28 0.40
H 0.60 1.11 -1.84
H -2.57 0.14 -0.72
H -2.42 0.48 1.07
H -0.40 -1.34 -1.73
H 0.09 3.13 0.12
H -1.54 3.18 0.46
H 0.00 -0.72 1.25
H -0.79 -2.18 0.60
H 2.33 -0.81 1.39
H 3.19 -1.90 0.29
H 2.33 -0.49 -0.36

Product (Å), -5.9 kcal/mol from the start
C -0.35 0.68 -1.16
C -1.05 1.39 -0.08
C -2.06 0.86 0.61
C 0.08 -0.59 -1.13
N -0.54 2.67 0.18
C -0.01 -1.55 0.02
O 1.18 -2.30 0.15
C 2.26 -1.52 0.61
H -0.16 1.25 -2.06
H -2.42 -0.13 0.38
H -2.56 1.41 1.39
H 0.57 -0.99 -2.01
H -0.08 3.10 -0.60
H -1.18 3.29 0.63
H -0.23 -1.01 0.95
H -0.80 -2.28 -0.15
H 2.02 -1.06 1.58
H 3.11 -2.18 0.73
H 2.51 -0.72 -0.10

Changing bonds at start, saddle and product (Å; atoms numbered as listed): C3–C4 1.56, 2.17, 3.12